Isomers, calculated energies in kJ/mol (gas phase, electronic energies; best shapes found; ±3 kJ/mol)

isomer,energy
CCC1CCC=N1,0
C/C=C\N=C\CC,62
C/C=C/N=C/CC,62
C=CC/N=C/CC,90
CC/C=N/C1CC1,105
C/C=C/NC1CC1,127

---

isomer,energy
CC1(C#CC#N)COCS1,0
CC(=C=CC#N)COC=S,5
CC1=C(C#N)C12COCS2,54
C=C(C#CC#N)COCS,65
N=C=C=C1CC12COCS2,182
CC1=C=C=C=NSCOC1,272

---

isomer,energy
C/C(CCC#N)=C(\Cl)CN,0
CC1=C(/N=C(/Cl)CN)CC1,102
C=C=NC(Cl)(CN)C(=C)C,125
C[C@@]12CCC1=N[C@]2(Cl)CN,210
C[C@@]12CC[C@]13NC[C@@]2(Cl)N3,308

---

isomer,energy
N#CC(=O)N/N=C/N,0
N#C/C([O-])=N/NC=[NH2+],7
N#CC1=NNC(N)O1,27